Computed reactions, easiest found (electronic energies, gas phase; reactants and products apart; from a machine-learned potential)

# OCCBr.Oc1ccccc1

| product | barrier (kJ/mol) | reaction energy (kJ/mol) |
|---|---|---|
| Br.C=CO.Oc1ccccc1 | 196 ± 3 | 75 ± 3 |
| OC1=CCC(OCCBr)C=C1 | 290 ± 3 | 83 ± 3 |
| OC(CBr)C1(O)C=CCC=C1 | 301 ± 4 | 42 ± 3 |
| OCC(Br)C1(O)C=CCC=C1 | 307 ± 3 | 50 ± 3 |
| OC[C@@H](Br)[C@H]1C=C[C@H](O)C=C1 | 326 ± 3 | 61 ± 3 |
| O[C@@H](CBr)[C@H]1C=C[C@H](O)C=C1 | 339 ± 3 | 61 ± 3 |

---

# C[Si](C)(C)CBr.FB(F)F

| product | barrier (kJ/mol) | reaction energy (kJ/mol) |
|---|---|---|
| CB(F)F.C[Si](C)(F)CBr | 173 ± 3 | -26 ± 3 |
| C[Si](C)(CBr)CB(F)F.F | 220 ± 3 | 112 ± 3 |
| C[Si](C)(C)C(Br)B(F)F.F | 239 ± 3 | 122 ± 3 |
| CBr.C[Si](C)(F)CB(F)F | 328 ± 3 | -34 ± 3 |

---

# BrCc1ccco1.CS

| product | barrier (kJ/mol) | reaction energy (kJ/mol) |
|---|---|---|
| CSC1(CBr)C=CCO1 | 150 ± 3 | -16 ± 3 |
| CSC1C=C(CBr)OC1 | 188 ± 3 | -29 ± 3 |
| CSC1(CBr)CC=CO1 | 212 ± 3 | -28 ± 3 |
| CSC1CC=C(CBr)O1 | 221 ± 3 | -32 ± 3 |
| SC[C@@H]1C=C[C@@H](CBr)O1 | 273 ± 3 | -23 ± 3 |

---

# COC(C)([SiH3])C(C)=O

| product | barrier (kJ/mol) | reaction energy (kJ/mol) |
|---|---|---|
| CO/C(C)=C(\C)O[SiH3] | 113 ± 2 | -60 ± 2 |
| C=C([SiH3])C(C)=O.CO | 276 ± 2 | 45 ± 2 |
| C=C(O)C(C)([SiH3])OC | 298 ± 2 | 55 ± 2 |
| CC=O.COC(C)=[SiH2] | 307 ± 3 | 198 ± 2 |

---

# C=C(C)CBr.CS

| product | barrier (kJ/mol) | reaction energy (kJ/mol) |
|---|---|---|
| CSC(C)(C)CBr | 173 ± 2 | -100 ± 2 |
| CSCC(C)CBr | 203 ± 2 | -91 ± 2 |
| CC(C)(CS)CBr | 321 ± 9 | -101 ± 2 |

---

# C=CC(=C)C.ClCBr

| product | barrier (kJ/mol) | reaction energy (kJ/mol) |
|---|---|---|
| CC(C)=CCC(Cl)Br | 211 ± 3 | -105 ± 2 |
| C/C=C(/C)CC(Cl)Br | 212 ± 9 | -102 ± 2 |
| C=C(C)CCC(Cl)Br | 337 ± 3 | -99 ± 2 |

---

# C=CCCBr.CS

| product | barrier (kJ/mol) | reaction energy (kJ/mol) |
|---|---|---|
| CSC(C)CCBr | 185 ± 2 | -105 ± 2 |
| CSCCCCBr | 219 ± 2 | -101 ± 2 |
| SCCCCCBr | 353 ± 2 | -102 ± 2 |
| CC(CS)CCBr | 368 ± 3 | -104 ± 2 |

---

# C=CN(C)C.ClCBr

| product | barrier (kJ/mol) | reaction energy (kJ/mol) |
|---|---|---|
| CN(C)C(Br)CCCl | 138 ± 3 | -139 ± 2 |
| CN(C)C(Cl)CCBr | 163 ± 2 | -134 ± 2 |
| C[NH+](C)[CH-]CC(Cl)Br | 240 ± 2 | 137 ± 2 |
| CN(C)CCC(Cl)Br | 337 ± 3 | -97 ± 2 |